Partners for FCc1ccncc1: lowest computed barriers found (gas phase, no zero-point energy; relative to separate molecules; from a machine-learned potential, ±3 kJ/mol)

ozone: FCC1=CC=N[C@@H]2OOO[C@H]12, barrier 57 kJ/mol, ΔE -108 kJ/mol
borane: BC1C=NCC=C1CF, barrier 116 kJ/mol, ΔE -14 kJ/mol
1,3-butadiene: C=C[C@@H]1C[C@H]2C=C(CF)[C@@H]1C=N2, barrier 123 kJ/mol, ΔE -17 kJ/mol
1-methoxybutadiene: CO/C=C/[C@@H]1C[C@@H]2C=C(CF)[C@H]1C=N2, barrier 134 kJ/mol, ΔE -14 kJ/mol
silane: FCC1=CCN=CC1[SiH3], barrier 176 kJ/mol, ΔE 3 kJ/mol
ethanol: CCOC1C=C(CF)C=CN1, barrier 187 kJ/mol, ΔE 35 kJ/mol